Calculated reactions (electronic energies, gas phase; relative to separate molecules; from a machine-learned potential)

Reactions of CC(=O)NBr
- C/C(O)=N\Br: barrier 38.2 ± 0.3 kcal/mol
- CC(=N)OBr: barrier 43.5 ± 2.0 kcal/mol
- C=C(O)NBr: barrier 68.3 ± 0.4 kcal/mol

Reactions of C/C=N/C(C)(O)C#N
- CC(=O)C#N.CC=N: barrier 41.6 ± 0.6 kcal/mol
- C#N.C/C=N/C(C)=O: barrier 47.5 ± 0.6 kcal/mol
- C/C=N/C(C)=O.[C-]#[NH+]: barrier 55.1 ± 0.6 kcal/mol
- CC#N.CC(O)=C=N: barrier 58.5 ± 0.6 kcal/mol
- C=CNC(C)(O)C#N: barrier 72.2 ± 0.6 kcal/mol
- C=C/N=C(/C)C#N.O: barrier 74.7 ± 0.6 kcal/mol
- C.C/C=N/C(=O)C#N: barrier 90.1 ± 0.6 kcal/mol

Reactions of CNC(=O)C(=O)C(C)(C)CF
- C/N=C1\OC1(O)C(C)(C)CF: barrier 51.3 ± 0.8 kcal/mol
- C/N=C(/O)C(=O)C(C)(C)CF: barrier 53.2 ± 0.8 kcal/mol
- CC(C)=CF.CNC(=O)C=O: barrier 77.5 ± 0.8 kcal/mol

Reactions of CCO/C(O)=C(N)/C=C/CN
- CCOC(=O)/C(N)=C\CCN: barrier 19.5 ± 0.8 kcal/mol

Reactions of C/C=C/[C@@H]1C[C@@H](CC)O1
- C=C/C=C/C.CCC=O: barrier 55.0 ± 2.1 kcal/mol
- C/C=C/C=O.C=CCC: barrier 62.0 ± 0.4 kcal/mol
- C=C/C=C/CC(O)CC: barrier 72.3 ± 0.4 kcal/mol
- CC=C=CCC(O)CC: barrier 74.5 ± 0.4 kcal/mol
- C/C=C/C=C/C(O)CC: barrier 90.8 ± 0.4 kcal/mol

Reactions of N[C@@H]1N[C@@H]1SS.O=C(F)CS
- O[C@@](F)(CS)N[C@@H]1N[C@@H]1SS: barrier 29.4 ± 0.8 kcal/mol
- N[C@H]1[C@@H](SS)N1[C@@](O)(F)CS: barrier 32.4 ± 0.8 kcal/mol

Reactions of C=CC(C)(CO)/C(C)=C\O
- CC1=CO[C@@H](C)[C@@]1(C)CO: barrier 47.9 ± 0.4 kcal/mol
- C.C=C/C(CO)=C(\C)C=O: barrier 63.8 ± 0.4 kcal/mol
- C/C(=C/O)[C@@]1(C)CO[C@@H]1C: barrier 70.0 ± 0.4 kcal/mol
- C=C[C@@]1(C)CO[C@]1(C)CO: barrier 74.6 ± 0.4 kcal/mol
- C=CC(C)/C(C)=C\O.C=O: barrier 91.2 ± 0.4 kcal/mol

Reactions of CC(=S)OC(=O)F
- CC(=O)SC(=O)F: barrier 17.1 ± 0.5 kcal/mol
- C=C=S.O=C(O)F: barrier 37.0 ± 0.5 kcal/mol
- CC(F)=S.O=C=O: barrier 39.9 ± 0.5 kcal/mol
- C=C(S)OC(=O)F: barrier 61.8 ± 0.5 kcal/mol

Reactions of C1=C2CON1CO2
- C1=NCOC12CO2: barrier 3.2 ± 2.1 kcal/mol

Reactions of CC1OCON=C1C#CO
- CC1OCONC1=C=C=O: barrier 37.2 ± 0.7 kcal/mol
- C/C=C(\C#CO)N=O.C=O: barrier 48.2 ± 0.7 kcal/mol
- CC1OCON=C1C=C=O: barrier 61.4 ± 0.7 kcal/mol
- O/C=C1/CC2OCON=C12: barrier 63.0 ± 2.1 kcal/mol
- CC1=C(C#CO)[N-][OH+]CO1: barrier 70.6 ± 0.8 kcal/mol
- C=C/C(C#CO)=N\OCO: barrier 73.0 ± 0.7 kcal/mol

Reactions of C=NC[C@@H]1C[C@@H]1NC
- CN1CNC[C@@H]2C[C@@H]21: barrier 47.3 ± 0.6 kcal/mol

Reactions of CC[C@@H](NCO)[C@@H](O)[SiH3]
- C=O.CC[C@@H](N)[C@@H](O)[SiH3]: barrier 45.7 ± 0.6 kcal/mol
- CCC(CO)NCO[SiH3]: barrier 53.9 ± 0.6 kcal/mol
- C=N[C@H](CC)[C@@H](O)[SiH3].O: barrier 60.2 ± 0.6 kcal/mol
- CC/C(=C/[SiH3])NCO.O: barrier 68.8 ± 0.6 kcal/mol
- CCC(CO)N([SiH3])CO: barrier 72.9 ± 0.6 kcal/mol